Calculated reactions, lowest barriers found (gas phase, electronic energies; products apart; closed-shell steps only)

Start: N#CC/C=C/CCl
  C=CC(Cl)CC#N   reaction energy 1 ± 1 kcal/mol   barrier 53 ± 1 kcal/mol
  C=C/C=C/C#N.Cl   reaction energy 13 ± 1 kcal/mol   barrier 61 ± 1 kcal/mol
  C=C/C=C\C#N.Cl   reaction energy 13 ± 1 kcal/mol   barrier 61 ± 1 kcal/mol
  ClC/C=C/C1C=N1   reaction energy 42 ± 1 kcal/mol   barrier 77 ± 2 kcal/mol
  C=C=CCC#N.Cl   reaction energy 30 ± 1 kcal/mol   barrier 77 ± 1 kcal/mol
  C#CCCl.C=C=N   reaction energy 65 ± 1 kcal/mol   barrier 85 ± 1 kcal/mol
  C#N.C=C/C=C/Cl   reaction energy 27 ± 1 kcal/mol   barrier 89 ± 1 kcal/mol
  ClCC1=CC[C]N1   reaction energy 35 ± 1 kcal/mol   barrier 90 ± 1 kcal/mol
  N=C1CC=C1CCl   reaction energy 21 ± 1 kcal/mol   barrier 103 ± 1 kcal/mol

Start: NC/C=C/CCl
  C=CC(Cl)CN   reaction energy -1 ± 1 kcal/mol   barrier 48 ± 1 kcal/mol
  C=C/C=C/N.Cl   reaction energy 9 ± 1 kcal/mol   barrier 56 ± 1 kcal/mol
  C=C=CCN.Cl   reaction energy 29 ± 1 kcal/mol   barrier 65 ± 2 kcal/mol
  [NH3+]C/[C-]=C/CCl   reaction energy 67 ± 1 kcal/mol   barrier 69 ± 1 kcal/mol
  ClCCC1CN1   reaction energy 9 ± 1 kcal/mol   barrier 74 ± 1 kcal/mol
  C=C/C=C\Cl.N   reaction energy 11 ± 1 kcal/mol   barrier 75 ± 1 kcal/mol
  C=C/C=C/Cl.N   reaction energy 12 ± 1 kcal/mol   barrier 76 ± 1 kcal/mol
  C=CCCl.C=N   reaction energy 23 ± 1 kcal/mol   barrier 79 ± 2 kcal/mol

Start: NC(=O)/C=C/CCl
  N=C(O)/C=C/CCl   reaction energy 11 ± 1 kcal/mol   barrier 45 ± 1 kcal/mol
  NC1=CC(CCl)O1   reaction energy 37 ± 1 kcal/mol   barrier 58 ± 1 kcal/mol
  NC(C=C=O)CCl   reaction energy 21 ± 1 kcal/mol   barrier 65 ± 1 kcal/mol
  NC(O)=C=CCCl   reaction energy 41 ± 1 kcal/mol   barrier 67 ± 1 kcal/mol
  N/C(O)=C/C=C/Cl   reaction energy 20 ± 1 kcal/mol   barrier 74 ± 1 kcal/mol
  N/C(O)=C/C=C\Cl   reaction energy 18 ± 1 kcal/mol   barrier 74 ± 1 kcal/mol
  C=CCCl.N=C=O   reaction energy 18 ± 1 kcal/mol   barrier 80 ± 1 kcal/mol

Start: ClC/C=C\Br
  C=CC(Cl)Br   reaction energy 2 ± 1 kcal/mol   barrier 56 ± 2 kcal/mol
  Cl[C@H]1C[C@H]1Br   reaction energy 10 ± 1 kcal/mol   barrier 64 ± 2 kcal/mol
  C=C=CBr.Cl   reaction energy 30 ± 1 kcal/mol   barrier 76 ± 1 kcal/mol
  Br.ClC1C=C1   reaction energy 47 ± 1 kcal/mol   barrier 90 ± 1 kcal/mol
  C=C(Br)CCl   reaction energy -1 ± 1 kcal/mol   barrier 92 ± 1 kcal/mol

Start: Fc1ccc(/C=C/CCl)cc1
  FC1=CC/C(=C/C=C\Cl)C=C1   reaction energy 29 ± 1 kcal/mol   barrier 98 ± 1 kcal/mol

Start: CC/C=C/CCl
  C=CC(Cl)CC   reaction energy 0 ± 1 kcal/mol   barrier 50 ± 1 kcal/mol
  C=C/C=C/C.Cl   reaction energy 14 ± 1 kcal/mol   barrier 56 ± 1 kcal/mol
  C=C/C=C\C.Cl   reaction energy 15 ± 1 kcal/mol   barrier 56 ± 1 kcal/mol
  C=C=CCC.Cl   reaction energy 29 ± 1 kcal/mol   barrier 66 ± 2 kcal/mol
  CCC/C=C/Cl   reaction energy 1 ± 1 kcal/mol   barrier 78 ± 1 kcal/mol
  ClCCC1CC1   reaction energy 7 ± 1 kcal/mol   barrier 86 ± 2 kcal/mol
  C/C=C\C=C/Cl.[H][H]   reaction energy 32 ± 1 kcal/mol   barrier 93 ± 1 kcal/mol

Start: Cl/C=C\CCl
  C=CC(Cl)Cl   reaction energy 3 ± 1 kcal/mol   barrier 56 ± 2 kcal/mol
  Cl[C@H]1C[C@H]1Cl   reaction energy 11 ± 1 kcal/mol   barrier 64 ± 2 kcal/mol
  C=C=CCl.Cl   reaction energy 31 ± 1 kcal/mol   barrier 67 ± 1 kcal/mol
  C=C(Cl)CCl   reaction energy -1 ± 1 kcal/mol   barrier 97 ± 1 kcal/mol

Start: CN(C)/C=C/CCl
  C=CC(Cl)N(C)C   reaction energy 1 ± 1 kcal/mol   barrier 25 ± 1 kcal/mol
  CN(C)C/C=C/Cl   reaction energy 7 ± 1 kcal/mol   barrier 76 ± 1 kcal/mol

Start: ClC/C=C/c1ccc(Cl)cc1
  C=C/C=C1/C=CC(Cl)=CC1Cl   reaction energy 27 ± 1 kcal/mol   barrier 55 ± 2 kcal/mol

Start: N/C=C\CCl
  C=CC=N.Cl   reaction energy 16 ± 1 kcal/mol   barrier 18 ± 1 kcal/mol
  N=C/C=C/Cl.[H][H]   reaction energy 34 ± 1 kcal/mol   barrier 67 ± 1 kcal/mol

Start: CP(C)/C=C/CCl
  CP(C)[C@H]1C[C@@H]1Cl   reaction energy 6 ± 1 kcal/mol   barrier 64 ± 2 kcal/mol
  CP(C)C/C=C/Cl   reaction energy 0 ± 1 kcal/mol   barrier 78 ± 1 kcal/mol
  C=P(C)=CCCCl   reaction energy 34 ± 1 kcal/mol   barrier 78 ± 1 kcal/mol

Start: ClC/C=C/C1CCC1
  C=CC=C1CCC1.Cl   reaction energy 15 ± 1 kcal/mol   barrier 56 ± 1 kcal/mol
  C=C=CC1CCC1.Cl   reaction energy 29 ± 1 kcal/mol   barrier 65 ± 2 kcal/mol
  ClC[C@H]1[C@@H]2CCC[C@H]12   reaction energy -16 ± 1 kcal/mol   barrier 72 ± 2 kcal/mol